Calculated reaction energies (gas phase, electronic energies; relative to separate molecules; products apart, ions in contact; closed-shell steps only; machine-learned potential)

NCC=C1CC1.O=CCC(=O)O

| product | reaction energy (kcal/mol) |
|---|---|
| N/C=C/C1(C(O)CC(=O)O)CC1 | -36.7 ± 0.8 |
| NCC(OC(=O)CC=O)C1CC1 | -28.1 ± 0.8 |


CC1=NOC(C)COC1=C=N

| product | reaction energy (kcal/mol) |
|---|---|
| C/C=C\OC(=C=N)C(C)N=O | +22.6 ± 0.8 |
| CC1=C(C#N)OCC(C)ON1 | -23.8 ± 0.8 |
| C.CC1COC(C#N)=C=NO1 | +29.2 ± 0.8 |


C=C1CN=C1C.N=CCC(O)=S

| product | reaction energy (kcal/mol) |
|---|---|
| C=C1CNC1(C)SC(=O)CC=N | -19.2 ± 0.8 |
| C=C1CN2[C@H](N)CC(=O)S[C@@]12C | -33.3 ± 0.8 |
| CC1=NCC1CN/C=C\C(O)=S | -26.4 ± 0.8 |
| CC1=C2CNC(CC(O)=S)N1C2 | +35.3 ± 0.9 |
| CC1=NC=C1CNCCC(O)=S | +16.6 ± 0.8 |


C=C(O)BOC.CC(=N)CPS

| product | reaction energy (kcal/mol) |
|---|---|
| COBC(=O)CC(C)(N)CPS | -14.0 ± 0.8 |
| C=C(BOC)OC(C)(N)CPS | -5.4 ± 0.8 |


COC1=C(C(C)=N)C1=N

| product | reaction energy (kcal/mol) |
|---|---|
| CC(=N)C(=C=O)C(C)=N | -52.8 ± 0.6 |
| CO/C(C#N)=C\C(C)=N | -40.9 ± 0.6 |
| CNC1=C(C(C)=N)C1=O | -25.4 ± 0.6 |


C=C1NC1C#N.O=C1CNS1

| product | reaction energy (kcal/mol) |
|---|---|
| C[C@]1(OC2=CNS2)N[C@H]1C#N | -7.0 ± 0.8 |
| C=C1NC1=C=NC1(O)CNS1 | +35.2 ± 0.8 |


CC(=O)CC(C)=C(C)C

| product | reaction energy (kcal/mol) |
|---|---|
| C=C(C)C(C)(C)C(C)=O | +0.6 ± 0.4 |
| C=C(C)C(C)C.C=C=O | +28.9 ± 0.4 |
| CC1CC(=O)CC1(C)C | -16.3 ± 0.4 |
| CC1=C(C)CC(C)(O)C1 | -7.8 ± 0.4 |


ClC1=CSCS1.NCS/C=C/O

| product | reaction energy (kcal/mol) |
|---|---|
| NCS[C@H](C=O)[C@H]1SCS[C@@H]1Cl | -28.8 ± 0.8 |
| ClC1=[S+]CSC1.NCS/C=C/[O-] | +32.6 ± 0.8 |
| NCS/C=C/O[C@H]1SCS[C@@H]1Cl | -13.7 ± 0.8 |